CC(Cl)C(N)=O with 6 partners: lowest calculated barriers found (gas phase, no zero-point energy; relative to separate molecules; products apart, ions in contact; from a machine-learned potential, ±0.6 kcal/mol)

barrier and reaction energy in kcal/mol
phosphaethene → CPOC(=N)C(C)Cl   18.2   -21.3
formic acid → CC(Cl)C(=N)OC(O)O   22.8   10.4
acetic acid → CC(Cl)C(=N)OC(C)(O)O   23.4   11.5
methanethiol → CSC(=O)C(C)Cl.N   34.0   3.8
phenol → CC(Oc1ccccc1)C(=[NH2+])O.[Cl-]   35.0   9.1
hydrazine → C[C@H](Cl)[C@](N)(O)NN   35.9   -0.3